Calculated reactions, lowest barriers found (gas phase, electronic energies; relative to separate molecules; ±0.8 kcal/mol)

reaction, barrier, reaction energy (kcal/mol)
C=CC1CO1.c1ccncc1>>C1=C[C@@H]2N=C[C@H]1C[C@@H]2[C@@H]1CO1,29.6,-4.7
C=CC1CO1.c1ccncc1>>C1=C[C@@H]2C[C@H]([C@@H]3CO3)[C@H]1C=N2,29.6,-5.1
C=CC1CO1.c1ccncc1>>C1=CN2C=CC1C[C@@H]2[C@@H]1CO1,42.5,14.4
C=CC1CO1.c1ccncc1>>C1=CN2C=CC1C[C@@H]2[C@H]1CO1,43.3,14.6
C=CC1CO1.c1ccncc1>>C1=CNC(C/C=C2/CO2)C=C1,55.0,13.8
C=CC1CO1.c1ccncc1>>C1=C[C@@H](/C=C\[C@H]2CO2)N=CC1,58.5,11.2
C=CC1CO1.c1ccncc1>>C1=CCC(C/C=C2/CO2)N=C1,58.9,14.0
C=CC1CO1.c1ccncc1>>C=C([C@@H]1C=CCC=N1)[C@@H]1CO1,59.1,8.2
C=CC1CO1.c1ccncc1>>C1=CC(C/C=C2/CO2)CC=N1,59.5,15.3
C=CC1CO1.c1ccncc1>>C1=CC(C/C=C2/CO2)CN=C1,61.2,16.1